Lowest calculated barriers found (gas phase, electronic energies; reactants and products apart; closed-shell steps only)

{"reactant": "CCC(C)(O)C(N)=C(C)C", "reactions_kcal_mol": [{"product": "CCC(C)(O)C(=N)C(C)C", "barrier": 76, "reaction_energy": -9, "error": 1}, {"product": "C.CCC(=O)C(N)=C(C)C", "barrier": 84, "reaction_energy": 3, "error": 1, "type": "loss of methane"}, {"product": "CC.CC(=O)C(N)=C(C)C", "barrier": 85, "reaction_energy": 5, "error": 1, "type": "loss of ethane"}]}


{"reactant": "CC#C/C=C/N(C)CC=O", "reactions_kcal_mol": [{"product": "CC#CC/C=[N+](C)\\C=C/[O-]", "barrier": 39, "reaction_energy": 14, "error": 1, "type": "[1,4] hydrogen shift"}, {"product": "C=CO.CC#CC=C=NC", "barrier": 74, "reaction_energy": 31, "error": 1}]}


{"reactant": "CC#C/C=C/N(C)CC", "reactions_kcal_mol": [{"product": "C=C=C=CCN(C)CC", "barrier": 80, "reaction_energy": 21, "error": 1, "type": "[1,5] hydrogen shift"}]}


{"reactant": "C=C(O)OCCl.COC(O)CO", "reactions_kcal_mol": [{"product": "CC(=O)OCCl.COC(O)CO", "barrier": 22, "reaction_energy": -26, "error": 1}, {"product": "COC(O)CCC(=O)OCCl.O", "barrier": 68, "reaction_energy": -37, "error": 1}]}


{"reactant": "CS/C=C/N(C)C", "reactions_kcal_mol": [{"product": "C=CN(C)C.C=S", "barrier": 74, "reaction_energy": 27, "error": 1}]}


{"reactant": "[BH3-][SH+]CC1CC1", "reactions_kcal_mol": [{"product": "BSCC1CC1.[H][H]", "barrier": 23, "reaction_energy": -1, "error": 1, "type": "loss of hydrogen"}, {"product": "[BH3-][S+]1CC1CC", "barrier": 45, "reaction_energy": -13, "error": 1}]}


{"reactant": "CN(/C=C/C=O)CS(C)=O", "reactions_kcal_mol": [{"product": "CN(/C=C/C=O)[CH-][S+](C)O", "barrier": 47, "reaction_energy": 26, "error": 1, "type": "[1,3] hydrogen shift"}, {"product": "[CH2-][S+](O)CN(C)/C=C/C=O", "barrier": 50, "reaction_energy": 27, "error": 1, "type": "[1,3] hydrogen shift"}, {"product": "CN1C[S+](C)OC1/C=C\\[O-]", "barrier": 53, "reaction_energy": 52, "error": 1, "type": "ring closure (ring of 5)"}, {"product": "C=N/C=C/C=O.[CH2-][S+](C)O", "barrier": 91, "reaction_energy": 48, "error": 1}]}


{"reactant": "CS[C@@H](O)[C@@](F)(Br)SC", "reactions_kcal_mol": [{"product": "CS.CSC(F)(Br)C=O", "barrier": 47, "reaction_energy": 17, "error": 1, "type": "loss of methanethiol"}, {"product": "CS/C(O)=C(/Br)SC.F", "barrier": 59, "reaction_energy": 4, "error": 1, "type": "loss of hydrogen fluoride"}]}


{"reactant": "C/C=C1/NC(C)(O)CO1", "reactions_kcal_mol": [{"product": "CCC(=N)OCC(C)=O", "barrier": 42, "reaction_energy": -6, "error": 1}, {"product": "C/C=C1/N=C(C)CO1.O", "barrier": 55, "reaction_energy": 7, "error": 1, "type": "loss of water"}, {"product": "CCC1=NC(C)(O)CO1", "barrier": 63, "reaction_energy": -13, "error": 1, "type": "[1,3] hydrogen shift"}, {"product": "CC(=O)CO.CC=C=N", "barrier": 67, "reaction_energy": 30, "error": 1}, {"product": "CC=C=NC(C)(O)CO", "barrier": 77, "reaction_energy": 19, "error": 1}, {"product": "C.C/C=C1/NC(=O)CO1", "barrier": 81, "reaction_energy": -2, "error": 1, "type": "loss of methane"}]}


{"reactant": "C1OCC1=C1CN1", "reactions_kcal_mol": [{"product": "C=C=C1CN1.C=O", "barrier": 47, "reaction_energy": 19, "error": 2, "type": "retro-[2+2] cycloaddition"}, {"product": "CN=C=C1COC1", "barrier": 56, "reaction_energy": -12, "error": 1}, {"product": "C1C2N1C21COC1", "barrier": 68, "reaction_energy": 3, "error": 1}]}


{"reactant": "C[C@@H]1[C@@H]2CO[C@]12O", "reactions_kcal_mol": [{"product": "C=CC(C)C(=O)O", "barrier": 25, "reaction_energy": -50, "error": 1}, {"product": "C[C@H]1C(=O)[C@H]1CO", "barrier": 48, "reaction_energy": -6, "error": 1}, {"product": "CC1CCOC1=O", "barrier": 57, "reaction_energy": -59, "error": 2}, {"product": "CCC1COC1=O", "barrier": 60, "reaction_energy": -43, "error": 1}]}


{"reactant": "C=CC/C(F)=C(\\S)CC", "reactions_kcal_mol": [{"product": "CCC(=S)[C@@]1(F)C[C@H]1C", "barrier": 26, "reaction_energy": 2, "error": 1}, {"product": "CCC1=C(F)CC(C)S1", "barrier": 41, "reaction_energy": -20, "error": 2}, {"product": "C=CCC(F)C(=S)CC", "barrier": 60, "reaction_energy": -3, "error": 1, "type": "[1,3] hydrogen shift"}, {"product": "C/C=C(/S)[C@@]1(F)C[C@@H]1C", "barrier": 66, "reaction_energy": 7, "error": 1}, {"product": "C=CC=C=C(S)CC.F", "barrier": 77, "reaction_energy": 22, "error": 1, "type": "loss of hydrogen fluoride"}, {"product": "C=CC[C@@]1(F)[C@H](C)[C@H]1S", "barrier": 84, "reaction_energy": 9, "error": 1}, {"product": "C=CCC(F)=C=CC.S", "barrier": 90, "reaction_energy": 36, "error": 1, "type": "loss of hydrogen sulfide"}]}